Calculated start, saddle point and product (gas phase, electronic energies; from a machine-learned potential, ±0.7 kcal/mol)

C=C1N[C@@]1(CC)[C@H](C)O → C=[C-]/[NH+]=C(/CC)C(C)O (ring opening)

Start (Å)
C -2.101 0.660 -2.171
C -1.302 0.042 -1.318
N -1.000 -1.218 -0.776
C -0.268 0.014 -0.305
C -0.572 0.572 1.072
C -0.504 -0.462 2.193
C 1.170 0.044 -0.795
C 2.167 -0.570 0.160
O 1.575 1.393 -0.999
H -2.007 1.723 -2.335
H -2.860 0.118 -2.716
H -1.699 -1.529 -0.108
H -1.566 1.020 1.060
H 0.135 1.383 1.259
H -1.262 -1.235 2.064
H 0.464 -0.955 2.236
H -0.687 0.013 3.155
H 1.187 -0.506 -1.739
H 3.158 -0.548 -0.286
H 2.201 -0.009 1.092
H 1.899 -1.603 0.372
H 1.017 1.765 -1.686

Saddle point (Å), 47.1 kcal/mol above the start
C -2.210 0.489 -2.668
C -1.244 0.114 -1.839
N -1.114 -0.649 -0.766
C -0.152 0.061 -0.071
C -0.448 0.450 1.340
C -0.634 -0.772 2.245
C 1.228 0.182 -0.658
C 2.319 -0.292 0.288
O 1.551 1.530 -0.981
H -2.001 1.103 -3.530
H -3.242 0.204 -2.486
H -1.707 -1.392 -0.410
H -1.359 1.052 1.355
H 0.355 1.081 1.718
H -1.432 -1.422 1.883
H 0.281 -1.359 2.301
H -0.904 -0.463 3.253
H 1.236 -0.433 -1.561
H 3.285 -0.179 -0.200
H 2.333 0.301 1.200
H 2.177 -1.340 0.545
H 0.828 1.843 -1.532

Product (Å), 24.6 kcal/mol from the start
C -2.251 0.856 -2.667
C -1.018 0.774 -2.130
N -1.139 0.502 -0.717
C -0.169 0.216 0.087
C -0.502 -0.167 1.493
C -0.427 -1.685 1.685
C 1.259 0.169 -0.439
C 2.295 0.317 0.659
O 1.506 1.161 -1.386
H -2.382 1.045 -3.722
H -3.170 0.729 -2.083
H -2.078 0.509 -0.307
H -1.508 0.185 1.731
H 0.188 0.328 2.174
H -1.144 -2.189 1.038
H 0.564 -2.066 1.449
H -0.654 -1.945 2.717
H 1.356 -0.838 -0.881
H 3.277 0.275 0.195
H 2.192 1.286 1.145
H 2.230 -0.472 1.406
H 0.721 1.119 -2.016

Changing bonds at start, saddle and product (Å; atoms numbered as listed): C2-C4 1.45, 2.08, 2.44